Easiest reactions found, calculated (gas phase, no zero-point energy; products apart; machine-learned potential, ±0.6 kcal/mol)

C=N[C@@H]([C@H](C)F)[C@H](S)Cl
→ C[C@H](F)[C@@H]1NCS[C@@H]1Cl: barrier 30.2 kcal/mol, ΔE -19.9 kcal/mol
→ C=N[C@H](C=S)[C@H](C)F.Cl: barrier 44.8 kcal/mol, ΔE 13.8 kcal/mol  (loss of hydrogen chloride)
→ C=N/C(=C/S)C(C)F.Cl: barrier 48.3 kcal/mol, ΔE 13.4 kcal/mol  (loss of hydrogen chloride)
→ C/N=C/C(S)Cl.C=CF: barrier 60.8 kcal/mol, ΔE 24.2 kcal/mol
→ C=N/C(=C\C)C(S)Cl.F: barrier 61.0 kcal/mol, ΔE 11.4 kcal/mol  (loss of hydrogen fluoride)
→ C=C[C@H](N=C)[C@H](S)Cl.F: barrier 62.7 kcal/mol, ΔE 15.4 kcal/mol  (loss of hydrogen fluoride)